Computed reactions, easiest found (gas phase, no zero-point energy; reactants and products apart; ±0.8 kcal/mol)

# C=CC(=O)CC(=O)OC.c1c[nH]cn1

| product | barrier (kcal/mol) | reaction energy (kcal/mol) | kind |
|---|---|---|---|
| C1=NC=NC1.C=C/C(O)=C\C(=O)OC | 41 | 20 |  |
| COC(=O)CC(=O)/C=C/C1N=CCN1 | 56 | 4 | addition |

# CC(=O)/C=C/S(C)=O.c1c[nH]cn1

| product | barrier (kcal/mol) | reaction energy (kcal/mol) | kind |
|---|---|---|---|
| CC(=O)C([CH-][S+](C)O)n1ccnc1 | 38 | 8 | addition |

# C=CC(=O)CC(=O)O.c1c[nH]cn1

| product | barrier (kcal/mol) | reaction energy (kcal/mol) | kind |
|---|---|---|---|
| O=C(O)C/C(O)=C/Cc1ncc[nH]1 | 36 | -23 | addition |

# C=CC(=C)C.CC/C=C\C(C)=O

| product | barrier (kcal/mol) | reaction energy (kcal/mol) | kind |
|---|---|---|---|
| CC[C@H]1CC(C)=CC[C@H]1C(C)=O | 19 | -43 | [4+2] cycloaddition |

# C=CC(=C)C.C=CC(=O)COC

| product | barrier (kcal/mol) | reaction energy (kcal/mol) | kind |
|---|---|---|---|
| C=CC1(COC)CC(C)=CCO1 | 29 | -21 | [4+2] cycloaddition |
| C=C/C(=C/OC)OCC(C)C=C | 47 | -2 | addition |

# C=CC(=C)C.CC(=O)/C=C/O

| product | barrier (kcal/mol) | reaction energy (kcal/mol) | kind |
|---|---|---|---|
| C=C(C)CCC(C=O)C(C)=O | 31 | -24 | addition |
| CC1=CCC(C)(/C=C/O)OC1 | 37 | -17 | [4+2] cycloaddition |
| C=CC(C)(C)OC(C)=C=CO | 57 | 17 | addition |
| C=C(C)CCO/C=C/C(C)=O | 67 | -13 | addition |

# C=CC(=C)C.CC(=O)/C=C\F

| product | barrier (kcal/mol) | reaction energy (kcal/mol) | kind |
|---|---|---|---|
| CC(=O)[C@H]1CC(C)=CC[C@H]1F | 22 | -48 | [4+2] cycloaddition |
| CC1=CCC(C)(/C=C\F)OC1 | 30 | -21 | [4+2] cycloaddition |
| C=C=C(C)CC(C)(O)/C=C\F | 42 | 2 | addition |
| C=C(C)CCOC(=C)/C=C\F | 44 | 1 | addition |
| C=CC(C)COC(=C)/C=C\F | 45 | 0 | addition |

# C=CC(=C)C.CC/C=C/C(C)=O

| product | barrier (kcal/mol) | reaction energy (kcal/mol) | kind |
|---|---|---|---|
| CC[C@H]1CC=C(C)C[C@@H]1C(C)=O | 18 | -40 | [4+2] cycloaddition |
| C=C(C)[C@H](C)[C@@H](/C=C/C)C(C)=O | 35 | -20 | addition |

# C=CC(=C)C.C=CC(=O)CN(C)C

| product | barrier (kcal/mol) | reaction energy (kcal/mol) | kind |
|---|---|---|---|
| C=C(C)C1CCC=C(CN(C)C)O1 | 24 | -25 | [4+2] cycloaddition |

# C=CC(=C)C.C=CC(=O)CS

| product | barrier (kcal/mol) | reaction energy (kcal/mol) | kind |
|---|---|---|---|
| CC1=CCC(C(=O)CS)CC1 | 15 | -44 | [4+2] cycloaddition |
| CC1=CCCC(C(=O)CS)C1 | 18 | -43 | [4+2] cycloaddition |
| C=C(C)C1CCC=C(CS)O1 | 22 | -25 | [4+2] cycloaddition |
| C=CC1(C)CC=C(CS)OC1 | 27 | -24 | [4+2] cycloaddition |
| C=CC1(CS)CC(C)=CCO1 | 29 | -20 | [4+2] cycloaddition |
| C=C/C(=C\S)OCCC(=C)C | 43 | -4 | addition |
| C=C=C(CS)OC(C)C(=C)C | 53 | 12 | addition |

# C=CC(=C)C.CC(=O)/C=C\CF

| product | barrier (kcal/mol) | reaction energy (kcal/mol) | kind |
|---|---|---|---|
| CC(=O)[C@H]1CC=C(C)C[C@H]1CF | 17 | -43 | [4+2] cycloaddition |
| C=C(C)CCOC(=C)/C=C\CF | 47 | -1 | addition |
| C=CC(=C)COC(C)/C=C\CF | 48 | 5 | addition |

# C=CC(=C)C.CC(=O)/C=C/CC(=O)O

| product | barrier (kcal/mol) | reaction energy (kcal/mol) | kind |
|---|---|---|---|
| CC1=CCC(C)(/C=C/CC(=O)O)OC1 | 33 | -18 | [4+2] cycloaddition |
| C=CC(C)(C)C(/C=C/C(=O)O)C(C)=O | 34 | -19 | addition |